Calculated reactions (gas phase, electronic energies; ±1.5 kJ/mol)

reactant: C[C@]1(O)C[C:2](=C=[CH2:1])[C@@H:3]1[CH3:4]
product: CC(O)(C[C:2]#C[CH3:1])[CH:3]=[CH2:4]
bonds: broken C2–C3, C4–H5; formed C1–H5
barrier: 201 kJ/mol

reactant: C=[C:1]=C1[C@H](C)[C@@:3](C)([OH:4])[CH2:2]1
product: C=[CH:1]C(C(C)[C:3](C)=[O:4])=[CH2:2]
bonds: broken C2–C3, O4–H5; formed C1–H5
barrier: 207 kJ/mol

reactant: C=C=C1[C@H](C)[C@@:2](C)([OH:3])[CH2:1]1
product: C=C=C1C(C)[C:2](C)=[CH:1]1.[OH2:3]
bonds: broken C1–H4, C2–O3; formed O3–H4
barrier: 297 kJ/mol

reactant: C=C=C1C[C@:1](C)([OH:2])[C@H:3]1C
product: C=C=C1C[C:1](C)=[C:3]1C.[OH2:2]
bonds: broken C1–O2, C3–H4; formed O2–H4
barrier: 300 kJ/mol

reactant: C=C=C1C[C@:1](C)([OH:2])[C@H:3]1C
product: C=C=C(C[C:1](C)=[O:2])[CH2:3]C
bonds: broken C1–C3, O2–H4; formed C3–H4
barrier: 309 kJ/mol